CC=N with 30 partners: lowest computed barriers found (gas phase, electronic energies; reactants and products apart; closed-shell steps only; machine-learned potential)

| partner | products | barrier (kJ/mol) | reaction energy (kJ/mol) |
|---|---|---|---|
| phosphoric acid | CC(N)OP(=O)(O)O | -20 ± 2 | -75 ± 2 |
| nitric acid | CC(N)O[N+](=O)[O-] | -6 ± 2 | -82 ± 2 |
| acetic acid | CC(=O)OC(C)N | 28 ± 2 | -72 ± 2 |
| hydrogen chloride | CC(N)Cl | 30 ± 1 | -77 ± 1 |
| formic acid | CC(N)OC=O | 31 ± 2 | -69 ± 2 |
| hydrazoic acid | CC(N)N=[N+]=[N-] | 39 ± 2 | -74 ± 2 |
| nitrone | CC1NCN(C)O1 | 44 ± 2 | -103 ± 2 |
| formonitrile oxide | CC1NC=NO1 | 49 ± 2 | -174 ± 2 |
| phosphaethene | C=CNPC | 70 ± 2 | -129 ± 1 |
| diazomethane | CC1CN=NN1 | 70 ± 2 | -108 ± 2 |
| methyl azide | CC1NN=NN1C | 92 ± 2 | -56 ± 2 |
| imidazole | C[C@@H](N)[C@H]1C=NC=N1 | 95 ± 2 | -16 ± 2 |
| hydrogen sulfide | CC(N)S | 100 ± 1 | -70 ± 1 |
| furan | C[C@@H]1N[C@@H]2C=C[C@H]1O2 | 109 ± 2 | -8 ± 2 |
| pyrrole | C[C@@H](N)[C@@H]1C=CN=C1 | 110 ± 2 | -7 ± 2 |
| 1,3-butadiene | CC1CC=CCN1 | 120 ± 2 | -131 ± 2 |
| isoprene | CC1=CCC(C)NC1 | 127 ± 2 | -133 ± 2 |
| pyridine | C[C@@H]1N[C@H]2C=C[C@@H]1C=N2 | 132 ± 3 | 30 ± 3 |
| dimethylamine | CC(N)N(C)C | 152 ± 2 | -72 ± 2 |
| phosphine | CC(N)P | 153 ± 2 | -73 ± 1 |
| N,N-dimethylvinylamine | C=CNC(C)N(C)C | 153 ± 2 | -57 ± 2 |
| methyl vinyl ether | C=CNC(C)OC | 160 ± 2 | -75 ± 2 |
| hydrazine | CC(N)NN | 165 ± 1 | -80 ± 1 |
| ethanol | CCOC(C)N | 166 ± 2 | -72 ± 2 |
| methylamine | CNC(C)N | 167 ± 2 | -69 ± 2 |
| aniline | C[C@@H]1N[C@H]2C=C[C@]1(N)C=C2 | 175 ± 3 | 82 ± 3 |
| silane | C/C=N/[SiH3].[H][H] | 180 ± 1 | -18 ± 1 |
| ammonia | CC(N)N | 190 ± 1 | -53 ± 1 |
| trimethylphosphine | CC(N)CP(C)C | 289 ± 9 | -70 ± 2 |
| trimethylamine | CNC(C)N(C)C | 301 ± 2 | -57 ± 2 |